Calculated reactions, lowest barriers found (gas phase, no zero-point energy; reactants and products apart; closed-shell steps only; machine-learned potential)

reactant: C#CSC(C)O.F/C=C1\NS1
product: C=C(S[C@@H](C)O)[C@@H](F)C1=NS1
barrier: 27.6 ± 0.8 kcal/mol
reaction energy: -47.5 ± 0.8 kcal/mol

reactant: C#CSC(C)O.F/C=C1\NS1
product: C#CSC(C)O.FCC1=NS1
barrier: 37.7 ± 0.8 kcal/mol
reaction energy: -8.0 ± 0.8 kcal/mol

reactant: C#CSC(C)O.F/C=C1\NS1
product: CC(O)S[C]C/C(F)=C1/NS1
barrier: 68.3 ± 0.8 kcal/mol
reaction energy: 5.1 ± 0.8 kcal/mol

reactant: CCN(C)C(C)(CC)OC
product: C/C=C(\C)OC.CCNC
barrier: 74.5 ± 0.7 kcal/mol
reaction energy: 18.2 ± 0.7 kcal/mol

reactant: CN[C@@H](C)[C@@](C)(NO)OC
product: CNC(C)/C(C)=N/O.CO
barrier: 56.0 ± 0.7 kcal/mol
reaction energy: 6.4 ± 0.7 kcal/mol

reactant: CN[C@@H](C)[C@@](C)(NO)OC
product: CN/C(C)=C(\C)OC.NO
barrier: 81.0 ± 0.7 kcal/mol
reaction energy: 24.1 ± 0.7 kcal/mol

reactant: CN[C@@H](C)[C@@](C)(NO)OC
product: CNC(C)C(=N)OC.CO
barrier: 83.2 ± 2.1 kcal/mol
reaction energy: -21.9 ± 0.7 kcal/mol

reactant: [SiH3][C@@H](C=S)[C@H]1CN1
product: [CH2-]/[NH+]=C/C([SiH3])C=S
barrier: 47.2 ± 0.5 kcal/mol
reaction energy: 19.9 ± 0.5 kcal/mol

reactant: [SiH3][C@@H](C=S)[C@H]1CN1
product: C1=NC1.[SiH3]CC=S
barrier: 97.9 ± 0.6 kcal/mol
reaction energy: 31.7 ± 0.5 kcal/mol

reactant: CC1=CP(C)C1(C)Cl
product: C/P=C\C(C)=C(/C)Cl
barrier: 34.9 ± 0.6 kcal/mol
reaction energy: 5.6 ± 0.6 kcal/mol

reactant: CC1=CP(C)C1(C)Cl
product: C=C1C(C)=CP1C.Cl
barrier: 49.6 ± 0.6 kcal/mol
reaction energy: 19.4 ± 0.6 kcal/mol

reactant: CC1=CP(C)C1(C)Cl
product: CC1=CC1(C)P(C)Cl
barrier: 50.2 ± 0.6 kcal/mol
reaction energy: 16.0 ± 0.6 kcal/mol

reactant: CC1=CP(C)C1(C)Cl
product: C=P1=C[C@@H](C)[C@]1(C)Cl
barrier: 75.3 ± 0.6 kcal/mol
reaction energy: 44.6 ± 0.6 kcal/mol

reactant: CC1=CP(C)C1(C)Cl
product: C=PC/C(C)=C(\C)Cl
barrier: 77.9 ± 2.1 kcal/mol
reaction energy: 9.6 ± 0.6 kcal/mol

reactant: CC1=CP(C)C1(C)Cl
product: C.C=C1C=PC1(C)Cl
barrier: 82.9 ± 0.6 kcal/mol
reaction energy: 24.4 ± 0.6 kcal/mol

reactant: C/C(CO)=N\OCN
product: CC1(NOCN)CO1
barrier: 60.6 ± 0.6 kcal/mol
reaction energy: 27.7 ± 0.6 kcal/mol

reactant: C/C(CO)=N\OCN
product: C=N.CC(CO)N=O
barrier: 62.1 ± 0.6 kcal/mol
reaction energy: 39.9 ± 0.6 kcal/mol

reactant: C/C(CO)=N\OCN
product: CC1(CO)NCON1
barrier: 69.1 ± 0.6 kcal/mol
reaction energy: 4.3 ± 0.6 kcal/mol

reactant: C/C(CO)=N\OCN
product: C/C(=C\O)NOCN
barrier: 69.4 ± 0.6 kcal/mol
reaction energy: 16.3 ± 0.6 kcal/mol

reactant: C=CC(O)CCNCCC
product: CCCN1CC[C@@H](O)[C@H]1C
barrier: 55.1 ± 0.7 kcal/mol
reaction energy: -15.3 ± 0.7 kcal/mol

reactant: C=CC(O)CCNCCC
product: CCCNCC[C@@H]1C[C@H]1O
barrier: 79.0 ± 2.1 kcal/mol
reaction energy: 7.9 ± 0.7 kcal/mol

reactant: C=CC(O)CCNCCC
product: C=C=CCCNCCC.O
barrier: 81.9 ± 0.7 kcal/mol
reaction energy: 23.8 ± 0.7 kcal/mol

reactant: C=CC(O)CCNCCC
product: C=CC(C)O.C=NCCC
barrier: 106.0 ± 0.7 kcal/mol
reaction energy: 17.7 ± 0.7 kcal/mol

reactant: C=CC(O)CCNCCC
product: C=CC(O)CCN=C.CC
barrier: 109.0 ± 0.7 kcal/mol
reaction energy: 18.0 ± 0.7 kcal/mol

reactant: C=C(C)C(C)(C)C(=N)O
product: CC(C)=C(C)C.N=C=O
barrier: 42.3 ± 0.6 kcal/mol
reaction energy: 3.9 ± 0.7 kcal/mol

reactant: C=C(C)C(C)(C)C(=N)O
product: C=C(C)C(C)(C)C#N.O
barrier: 62.9 ± 0.6 kcal/mol
reaction energy: 8.3 ± 0.6 kcal/mol

reactant: C=C(C)C(C)(C)C(=N)O
product: C=C1CC(N)(O)C1(C)C
barrier: 64.9 ± 0.7 kcal/mol
reaction energy: 16.7 ± 0.6 kcal/mol

reactant: C=C(C)C(C)(C)C(=N)O
product: C=C=C.CC(C)=C(N)O
barrier: 73.7 ± 0.6 kcal/mol
reaction energy: 48.9 ± 0.6 kcal/mol

reactant: C=C(C)C(C)(C)C(=N)O
product: C=C(C)C(C)C.N=C=O
barrier: 85.8 ± 0.6 kcal/mol
reaction energy: 4.5 ± 0.6 kcal/mol